Computed reactions, easiest found (gas phase, no zero-point energy; products apart)

# CC1=C(C)C(Cl)=CCN1

| product | barrier (kcal/mol) | reaction energy (kcal/mol) | kind |
|---|---|---|---|
| CC1=NCCC(Cl)=C1C | 45.5 ± 0.6 | -5.8 ± 0.6 | [1,5] hydrogen shift |
| CC1=[NH+][CH-]C=C(Cl)C1C | 47.2 ± 0.7 | 19.2 ± 0.6 | hydrogen shift |
| C=C/C(Cl)=C(/C)C(C)=N | 48.5 ± 0.6 | 11.6 ± 0.6 | ring opening |
| CC1=C(Cl)C=CNC1C | 52.5 ± 0.6 | -2.4 ± 0.6 | [1,5] hydrogen shift |
| CC1=C(Cl)[C@@H]2CN2[C@H]1C | 68.0 ± 0.6 | 16.9 ± 0.6 |  |
| CC1=C=CCNC1(C)Cl | 70.2 ± 0.7 | 44.0 ± 0.6 | [1,3] shift of a group |
| CC1=C(Cl)C[C@@H]2N[C@]12C | 73.5 ± 0.6 | 9.7 ± 0.6 |  |

---

# C=C(CC)C1(C)C=C1C

| product | barrier (kcal/mol) | reaction energy (kcal/mol) | kind |
|---|---|---|---|
| C=C=C/C(C)=C(\C)CC | 36.8 ± 0.5 | -18.9 ± 0.4 |  |
| CCC1=C(C)C=C(C)C1 | 41.8 ± 2.0 | -52.7 ± 0.4 | [1,3] shift of a group |
| C=C=CC(C)C(=C)CC | 64.8 ± 2.1 | -14.6 ± 0.4 |  |

---

# C=C=NC(C)(C)C

| product | barrier (kcal/mol) | reaction energy (kcal/mol) | kind |
|---|---|---|---|
| C=C(C)C.CC#N | 37.5 ± 0.5 | -6.5 ± 0.5 |  |
| C=C(C)C.C=C=N | 68.0 ± 0.5 | 21.3 ± 0.5 |  |
| C#CNC(C)(C)C | 88.2 ± 0.5 | 14.9 ± 0.5 |  |
| C=C(C)N=C(C)C | 90.0 ± 0.5 | -9.8 ± 0.5 | [1,3] shift of a group |
| CC1(C)CC2CN21 | 90.2 ± 0.5 | 15.5 ± 0.5 |  |